Calculated relative energies of isomers, kcal/mol (gas phase, electronic energies; best shapes found; machine-learned potential)

| isomer | energy |
|---|---|
| C=C1CCCBN1C | 0.0 |
| CN1BC=CC1(C)C | 0.9 ± 0.6 |
| C=C1CBN(C)C1C | 6.0 ± 0.6 |
| CN1BC[C@H]2C[C@]21C | 12.8 ± 0.6 |
| CC1=[N+](C)[BH2-]C=CC1 | 25.9 ± 0.6 |
| C=NBC[C@H]1C[C@@H]1C | 35.5 ± 0.6 |

---

| isomer | energy |
|---|---|
| CC1(O)OCCNC1=O | 0.0 |
| CC1(C(N)=O)OCCO1 | 5.2 ± 0.6 |
| CC(OCC=O)C(N)=O | 11.7 ± 0.6 |
| CC1(C(=N)O)OCCO1 | 16.7 ± 0.6 |
| C=C(OCCO)C(N)=O | 18.7 ± 0.6 |
| C/C(OCC=O)=C(\N)O | 36.2 ± 0.6 |
| NC1(O)CC12OCCO2 | 50.4 ± 0.6 |

---

| isomer | energy |
|---|---|
| CC1CCP(CF)C1 | 0.0 |
| CC1(C)CCPC1F | 1.0 ± 0.6 |
| C=C(C)CCPCF | 22.0 ± 0.6 |
| CC1(CPCF)CC1 | 30.1 ± 0.6 |

---

| isomer | energy |
|---|---|
| CC/C(S)=C\C(=O)CO | 0.0 |
| CCC(=S)/C=C(/O)CO | 5.4 ± 0.6 |
| CC/C(S)=C\C1(O)CO1 | 25.5 ± 0.6 |
| CCC(S)=C=C(O)CO | 29.0 ± 0.6 |

---

| isomer | energy |
|---|---|
| CCC(C)(C)N(C)C=S | 0.0 |
| CCC(C)(C)/N=C/CS | 5.9 ± 0.6 |
| CCC(C)(C)NCC=S | 14.5 ± 0.6 |
| CCC(C)(C)N1CC1S | 24.3 ± 0.6 |
| [CH2-]/[N+](=C/S)C(C)(C)CC | 50.6 ± 0.6 |

---

| isomer | energy |
|---|---|
| C/N=C/C=C(\N)O | 0.0 |
| C=N/C=C/C(N)O | 15.8 ± 0.5 |
| C=NC[C@H]1N[C@@H]1O | 32.9 ± 0.5 |
| C=N/C=[C-]/C([NH3+])O | 80.2 ± 0.5 |

---

| isomer | energy |
|---|---|
| C[Si](F)(Cl)CN | 0.0 |
| C[Si](N)(F)CCl | 5.5 ± 0.4 |
| NC[SiH](F)CCl | 46.3 ± 0.4 |
| NC[SiH](Cl)CF | 66.2 ± 0.4 |
| N[SiH](CF)CCl | 72.5 ± 0.4 |
| [NH3+]C[Si-](F)CCl | 87.2 ± 0.4 |

---

| isomer | energy |
|---|---|
| C/C(O[BH-]1CN=C(Cl)C1)=[N+](/C)N | 0.0 |
| C/C(CNN)=[O+]\[BH-]1CN=C(Cl)C1 | 16.3 ± 0.8 |
| C/C(=C/N[NH3+])O[BH-]1CN=C(Cl)C1 | 31.5 ± 0.8 |

---

| isomer | energy |
|---|---|
| CN(P)C=O | 0.0 |
| CNPC=O | 13.9 ± 0.3 |
| C/N=C(/O)P | 14.9 ± 0.3 |
| C/N=C(\O)P | 18.1 ± 0.3 |
| CN1PC1O | 28.1 ± 0.3 |

---

| isomer | energy |
|---|---|
| C=C(C)COPCl | 0.0 |
| CC1(Cl)COCP1 | 19.4 ± 0.5 |
| CC1(PCl)COC1 | 22.3 ± 0.5 |